Easiest reactions found, calculated (gas phase, electronic energies; products apart; from a machine-learned potential)

Reactions of CC/C=C(\C)CC(N)F

| product | reaction energy (kcal/mol) | barrier (kcal/mol) | kind |
|---|---|---|---|
| CC/C=C(\C)CC=N.F | 16.1 ± 0.6 | 45.8 ± 0.6 | loss of hydrogen fluoride |
| C=C(C)CCC.N=CF | 20.6 ± 0.6 | 56.7 ± 0.6 |  |
| CCC[C@@]1(C)C[C@H](F)N1 | 7.9 ± 0.6 | 73.1 ± 0.6 |  |
| CC[C@@H]1N[C@@H](F)C[C@H]1C | -11.9 ± 0.6 | 79.8 ± 0.6 |  |
| C.C=CC(=C)CC(N)F | 19.2 ± 0.6 | 81.0 ± 2.1 | loss of methane |
| CC[C@@H]1N[C@H](F)C[C@H]1C | -11.6 ± 0.6 | 81.5 ± 0.7 |  |
| CCC=C(C)C.N=CF | 19.8 ± 0.6 | 103.5 ± 0.6 |  |